Calculated reaction energies (gas phase, electronic energies; relative to separate molecules; products apart, ions in contact; closed-shell steps only; ±0.03 eV)

product, reaction energy (eV)

From C[S+]1[BH2-]C12CSPSC2
CSBC1CSPSC1	-1.15
BP1SCC(SC)CS1	0.08
C=[S+][BH2-]C1CSPSC1	0.70


From C/C(=C/CN)SN
CC(=S)/C=C/N.N	-0.24  (loss of ammonia)
CC(=S)/C=C\N.N	-0.47  (loss of ammonia)
CC(CCN)=S=N	0.73
CC(=S)C(N)CN	-0.39  ([1,3] shift of a group)
C/C(=C/CN)[NH2+][S-]	0.58  ([1,2] shift of a group)
C=C(C)SN.C=N	0.93


From COCC1C=C[NH+]=C1C(C)=O
COCO/C(C)=C1\C=CC=[NH+]1	-0.48  ([1,7] shift of a group)
CO[C@@H]1[C@@H]2C=[NH+]/C(=C(\C)O)[C@@H]21	0.35
C=O.CO/C(C)=C1\C=CC=[NH+]1	-0.10  (loss of formaldehyde)


From CON(C)C=N.COON=S
COC(NSN=O)N(C)OC	-3.03


From C[C@@H]1C=C=N[C@](C)(F)O1
C/C=C/C#N.CC(=O)F	-1.83  (retro-[4+2] cycloaddition)
C#C/N=C(/C)F.CC=O	0.45  (retro-[4+2] cycloaddition)
C=C1N=C=CC(C)O1.F	0.96  (loss of hydrogen fluoride)


From CC/C=C/CC.O=c1cc(O)so1
CCC[C@@H](CC)[C@H]1C(=O)OSC1=O	-1.39  (addition)
C/C=C/[C@@H](CC)[C@]1(O)CC(=O)OS1	-0.79  (addition)
C/C=C/[C@@H](CC)O[C@@H]1C=C(O)SO1	0.61  (addition)


From CNCC(F)(CCO)NCCl
C=NC(F)(CCO)CNC.Cl	0.73  (loss of hydrogen chloride)
CNC/C(=C\CO)NCCl.F	0.64  (loss of hydrogen fluoride)
CN/C=C(/CCO)NCCl.F	0.73  (loss of hydrogen fluoride)
CNC/C(F)=C/CO.NCCl	1.12


From CC1=CCC1(O)S
C=C/C(C)=C(/O)S	-0.39  (ring opening)
C=C/C(C)=C(\O)S	-0.37  (ring opening)
CC1=CCC1=S.O	0.31  (loss of water)
CC1=CCC1=O.S	0.25  (loss of hydrogen sulfide)
C/C=C(/C)C(O)=S	-0.95